Calculated reaction energies (gas phase, electronic energies; reactants and products apart; machine-learned potential, ±2 kJ/mol)

Start: CCCC(C)(Br)CCl

| product | reaction energy (kJ/mol) |
|---|---|
| Br.CC/C=C(/C)CCl | +87 |
| Br.C=C(CCl)CCC | +92 |
| Br.CCC/C(C)=C/Cl | +84 |
| Br.CC/C=C(\C)CCl | +85 |
| CCCCC(C)(Cl)Br | +7 |
| CC1(Br)CCCC1.Cl | +3 |

Start: CCC(C)[SiH3].N=C=CC(=O)Cl

| product | reaction energy (kJ/mol) |
|---|---|
| CCC(C)C(=N)/C=C(/Cl)O[SiH3] | -146 |
| CCC(C)[SiH2]O/C(Cl)=C/C=N | -171 |
| CCC(C)[SiH2]C(=N)/C=C(/O)Cl | -60 |
| CCC(C)([SiH3])C(=N)CC(=O)Cl | -116 |

Start: COC(N)(O)S

| product | reaction energy (kJ/mol) |
|---|---|
| COC(=N)O.S | +15 |
| CO.NC(O)=S | -13 |
| CO.NC(=O)S | -17 |
| COC(=O)S.N | -29 |
| COC(N)=S.O | -27 |

Start: CC[C@@]1(Br)[C@@H](C)[C@H]1F

| product | reaction energy (kJ/mol) |
|---|---|
| C/C=C(\CC)C(F)Br | -42 |
| C/C=C\C(F)(Br)CC | -42 |
| Br.C/C=C1/[C@H](F)[C@@H]1C | +124 |

Start: C=CN(C#CC)C=C

| product | reaction energy (kJ/mol) |
|---|---|
| C=C[N+]1=CCC(C)=[C-]1 | +57 |
| C#C.C=CN=C=CC | +121 |
| C#C.CC#C/N=C/C | +139 |

Start: OOCc1ccccc1.S

| product | reaction energy (kJ/mol) |
|---|---|
| O=[SH2].OCc1ccccc1 | -104 |
| OOCC1=CCC=CC1S | +60 |
| OOCC1=CCC(S)C=C1 | +63 |